Isomers by computed energy, kJ/mol (electronic energies, gas phase; best shapes found)

| isomer | energy |
|---|---|
| C/N=C(\C(=N)Br)C1(C)CS1 | 0 |
| C=N/C(C(=N)Br)=C(/C)CS | 6 ± 3 |
| C=N/C(=C(\N)Br)C1(C)CS1 | 11 ± 3 |
| C=[NH+][C-](C(=N)Br)C1(C)CS1 | 69 ± 3 |
| CC1=C(C(=[NH2+])Br)[N-]CSC1 | 96 ± 9 |

| isomer | energy |
|---|---|
| CN1CSCCC(C)(F)C1 | 0 |
| CCC(C)(CF)N(C)C=S | 5 ± 3 |
| CN1C[C@@H](S)C[C@]1(C)CF | 13 ± 3 |
| CN1CSCCC1(C)CF | 14 ± 3 |
| C=C(CF)CCSCNC | 81 ± 3 |
| C=[N+](C)C(C)(CF)CC[S-] | 222 ± 3 |
| C[NH+]1CSCCC1(C)[CH-]F | 290 ± 3 |